Lowest calculated barriers found (electronic energies, gas phase; reactants and products apart)

**C=C=NC(=O)O.NP1C/C1=N\O**
* C=C=NC(O)(O)C1(N=O)CP1N, activation energy 40 ± 1 kcal/mol; ΔE = -7 ± 1 kcal/mol  (addition)

---

**C#CSCCO.C/N=N/CCN**
* C/N=N/CC[NH2+]/C=[C-]\SCCO, activation energy 24 ± 1 kcal/mol; ΔE = 19 ± 1 kcal/mol  (addition)

---

**S=C1CCC(Br)OC1=S**
* O=CCCC(=S)C(=S)Br, activation energy 44 ± 1 kcal/mol; ΔE = 9 ± 1 kcal/mol
* Br.S=C1CC=COC1=S, activation energy 48 ± 1 kcal/mol; ΔE = 18 ± 1 kcal/mol  (loss of hydrogen bromide)
* O=C(S)C(=S)C/C=C/Br, activation energy 54 ± 1 kcal/mol; ΔE = 2 ± 1 kcal/mol
* S=C1OC(Br)CC=C1S, activation energy 55 ± 1 kcal/mol; ΔE = -6 ± 1 kcal/mol  ([1,3] hydrogen shift)
* O=C(Br)CCC(S)=C=S, activation energy 58 ± 1 kcal/mol; ΔE = 1 ± 1 kcal/mol
* O=C(Br)CCC(=S)C=S, activation energy 67 ± 1 kcal/mol; ΔE = -4 ± 1 kcal/mol
* C=C(Br)OC(=S)C(=C)S, activation energy 70 ± 1 kcal/mol; ΔE = 19 ± 1 kcal/mol

---

**C[C@@H]1N=C[C@@H]1F**
* C/C=N\C=C\F, activation energy 35 ± 1 kcal/mol; ΔE = -5 ± 1 kcal/mol  (ring opening)
* C#N.C/C=C\F, activation energy 67 ± 2 kcal/mol; ΔE = -1 ± 1 kcal/mol  (retro-[2+2] cycloaddition)

---

**C=CC(O)C=C=C=CBr**
* O[C@@H]1[C@@H]2C#C[C@@H](Br)C[C@H]12, activation energy 38 ± 1 kcal/mol; ΔE = 14 ± 1 kcal/mol
* O[C@@H]1[C@H]2C#C[C@@H](Br)C[C@@H]12, activation energy 40 ± 1 kcal/mol; ΔE = 15 ± 1 kcal/mol
* C#C/C=C/Br.C=CC=O, activation energy 45 ± 1 kcal/mol; ΔE = 4 ± 1 kcal/mol

---

**C[C@@H]1C[C@@H](O)SNOO1**
* CC1CC(O)S[NH+]([O-])O1, activation energy 14 ± 2 kcal/mol; ΔE = -16 ± 1 kcal/mol  ([1,2] shift of a group)

---

**CNC(O)(C=O)CN(C)C**
* CN.CN(C)CC(=O)C=O, activation energy 42 ± 1 kcal/mol; ΔE = 16 ± 1 kcal/mol  (loss of methylamine)
* C=N.CN(C)C/C(O)=C/O, activation energy 56 ± 1 kcal/mol; ΔE = 22 ± 1 kcal/mol
* C/N=C(/C=O)CN(C)C.O, activation energy 58 ± 1 kcal/mol; ΔE = 10 ± 1 kcal/mol  (loss of water)
* C/N=C(\C=O)CN(C)C.O, activation energy 60 ± 1 kcal/mol; ΔE = 17 ± 1 kcal/mol  (loss of water)
* CN[C@@]1(O)CN(C)C[C@H]1O, activation energy 78 ± 1 kcal/mol; ΔE = -12 ± 1 kcal/mol

---

**C/C(C#N)=C\N.C=C1SPS1**
* C=C([S-])[S+]1PC(C)(C#N)C1N, activation energy 29 ± 1 kcal/mol; ΔE = 18 ± 1 kcal/mol
* CC1=C=NCC2(SPS2)C1N, activation energy 45 ± 1 kcal/mol; ΔE = 25 ± 1 kcal/mol  ([4+2] cycloaddition)